Calculated reaction energies (gas phase, electronic energies; products apart; closed-shell steps only; machine-learned potential, ±0.6 kcal/mol)

product, reaction energy (kcal/mol)

Reactions of C=C1CCC(N)CC1=O
C=C1CCC=CC1=O.N	11.6  (loss of ammonia)
C=C(N)CCC(C)=C=O	21.2
C=C1CC=CCC1=O.N	16.1  (loss of ammonia)
C[C@@]12CC[C@@H](N)[C@@H]1C2=O	28.6
C=C=CCC(N)CC=O	36.8
O=C1C[C@@H]2CC[C@@H]1CN2	121.2

Reactions of C/C(O)=C/C1C=C1C=C=O
C=C(C=C=O)/C=C\C(C)=O	-36.8
CC1(O)C=CC=C=CC1=O	-23.9  ([3,3] sigmatropic shift)
CC(=O)[C@@H]1[C@@H]2C[C@]12C=C=O	-11.7
C=C(C=C=O)/C=C/C(C)=O	-42.7
CC(=O)/C=C/C=C/C=C=O	-46.0
C/C(O)=C/C1=CC/1=C/C=O	-10.2  ([1,5] hydrogen shift)
C=C(O)/C=C/C(=C)C=C=O	-33.1

Reactions of C=C1NC1OC(N)=C(C)C
CC(=N)C=O.CC(C)=C=N	-14.2
CC(C)(CC1=CN1)C(N)=O	-5.0  ([3,3] sigmatropic shift)
C=C1C=N1.CC(C)=C(N)O	21.6
C=C1NC1O.CC(C)=C=N	22.0
C=C/N=C/OC(N)=C(C)C	-31.1